Calculated reactions, lowest barriers found (gas phase, electronic energies; products apart)

reaction, barrier, reaction energy (kJ/mol)
CSN1C=CCC1C >> CS[C@@H]1C=N[C@@H](C)C1  202 ± 9  -57 ± 2
CSN1C=CCC1C >> C=CCC/C=N/SC  305 ± 2  47 ± 2
CSN1C=CCC1C >> CC/C=C\C=N\SC  316 ± 2  27 ± 2
C=C(OC)C(O)(F)OC >> C=C(OC)C(=O)OC.F  133 ± 3  -9 ± 3
C=C(OC)C(O)(F)OC >> C=C(OC)C(=O)F.CO  201 ± 3  35 ± 3
C=C(OC)C(O)(F)OC >> C=O.CO/C(C)=C(/O)F  279 ± 3  126 ± 3
C=C(OC)C(O)(F)OC >> C=C(OC)C(=O)O.CF  327 ± 3  7 ± 3